Reactions found by calculation (gas phase, no zero-point energy; relative to separate molecules; closed-shell steps only; ±3 kJ/mol)

CC(=O)O/[CH:1]=[CH:2]/C#N.O[OH:3] → CC(=O)O[CH2:1][CH:2](C#N)[O:3]O (addition): broken O3–H4; formed C1–H4, C2–O3; Ea = 236 kJ/mol, energy change -53 kJ/mol